Lowest calculated barriers found (electronic energies, gas phase; products apart; closed-shell steps only; from a machine-learned potential)

reactant: CS(=O)(=O)C(CO)CC=O
product: C=S1(=O)OC(O)CC1CO
reaction energy: +40.1 ± 0.7 kcal/mol
barrier: 49.1 ± 0.7 kcal/mol

reactant: CS(=O)(=O)C(CO)CC=O
product: CS1(=O)(O)OCC1CC=O
reaction energy: +51.0 ± 0.7 kcal/mol
barrier: 53.7 ± 0.7 kcal/mol

reactant: CS(=O)(=O)C(CO)CC=O
product: CS1(=O)=C(CO)CC(O)O1
reaction energy: +45.4 ± 0.7 kcal/mol
barrier: 56.1 ± 0.7 kcal/mol

reactant: CS(=O)(=O)C(CO)CC=O
product: C=O.CS(=O)(O)=CCC=O
reaction energy: +64.1 ± 0.7 kcal/mol
barrier: 63.3 ± 0.7 kcal/mol

reactant: CS(=O)(=O)C(CO)CC=O
product: C=S(=O)(O)C(CO)CC=O
reaction energy: +47.7 ± 0.7 kcal/mol
barrier: 67.6 ± 0.7 kcal/mol

reactant: CS(=O)(=O)C(CO)CC=O
product: CS(=O)(O)=C(CO)CC=O
reaction energy: +44.9 ± 0.7 kcal/mol
barrier: 68.2 ± 0.7 kcal/mol

* * *

reactant: CCN[SiH](C)CCl
product: C=C.C[SiH](N)CCl
reaction energy: +17.7 ± 0.5 kcal/mol
barrier: 75.9 ± 0.5 kcal/mol

reactant: CCN[SiH](C)CCl
product: CCN[Si](C)(C)Cl
reaction energy: -47.3 ± 0.5 kcal/mol
barrier: 76.2 ± 0.5 kcal/mol

reactant: CCN[SiH](C)CCl
product: C=[Si](C)NCC.Cl
reaction energy: +33.2 ± 0.5 kcal/mol
barrier: 76.8 ± 2.1 kcal/mol

reactant: CCN[SiH](C)CCl
product: CC=N.C[SiH2]CCl
reaction energy: +38.8 ± 0.5 kcal/mol
barrier: 81.7 ± 0.5 kcal/mol

reactant: CCN[SiH](C)CCl
product: C.CC/N=[SiH]\CCl
reaction energy: +52.4 ± 0.5 kcal/mol
barrier: 84.0 ± 0.5 kcal/mol

reactant: CCN[SiH](C)CCl
product: CC/N=[SiH]/C.CCl
reaction energy: +50.1 ± 0.5 kcal/mol
barrier: 86.3 ± 0.5 kcal/mol

reactant: CCN[SiH](C)CCl
product: C.CCN/[SiH]=C\Cl
reaction energy: +50.4 ± 0.5 kcal/mol
barrier: 87.8 ± 0.5 kcal/mol